Computed activation energies (gas phase, electronic energies; machine-learned potential)

# CC/C(=C\S(C)(=O)=O)C1CC1

| product | barrier (kcal/mol) | kind |
|---|---|---|
| C/C=C(/C=S(C)(=O)O)C1CC1 | 49.8 ± 0.8 | [1,5] hydrogen shift |
| C=S(=O)(O)/C=C(\CC)C1CC1 | 62.4 ± 0.8 | [1,3] hydrogen shift |
| C=C(C)/C(=C/S(C)(=O)=O)CC | 74.0 ± 2.2 |  |
| CS(=O)(O)=CC1(C2CC2)CC1 | 82.0 ± 0.8 |  |